[1,2] shift of a group, calculated (gas phase, no zero-point energy; closed-shell steps only; machine-learned potential)

(barrier, reaction energy; kcal/mol)
- CC(=O)C#[PH2] → CC(P)=C=O: 10 ± 1, -49 ± 1
- CC1=C2COC1CO2 → C[C@@]12[C]OC[C@@H]1OC2: 12 ± 2, -23 ± 2
- CC#C/N=C(\F)PN → CC#CN=C=[PH](N)F: 41 ± 1, 39 ± 1
- CS/C(CN)=C(\C)C(F)=S → CS/C(CN)=C(\C)[C]SF: 49 ± 1, 27 ± 1
- CPN(O)C(C)C → CC(C)N=[PH](C)O: 53 ± 2, -50 ± 1
- CC1(C)SCOCS1 → C[C-](C)[S+]1COCS1: 68 ± 2, 39 ± 1